Loss of isocyanic acid: 6 computed examples (gas phase, no zero-point energy; products apart; closed-shell steps only; machine-learned potential, ±3 kJ/mol)

(reaction energy; kJ/mol)
- COC(CN)COC#N → C=C(CN)OC.N=C=O: -59
- C/C(OC#N)=C(/O)SO → C=C=C(O)SO.N=C=O: 30
- NC(Br)(CC=O)N=C=O → N=C(Br)CC=O.N=C=O: 58
- CC(CO)C(N)=O → CCCO.N=C=O: 81
- C=CC(Cl)(C(N)=O)C(C)(C)C → C=CC(Cl)C(C)(C)C.N=C=O: 55
- CC(C)(C)CC(CO)C(N)=O → CC(C)(C)CCCO.N=C=O: 78